Calculated reactions, lowest barriers found (gas phase, electronic energies; relative to separate molecules; products apart, ions in contact; closed-shell steps only; machine-learned potential)

{
 "reactant": "CC(C=O)NN.O=C1CN=N1",
 "reactions_kcal_mol": [
  {
   "product": "CC(CON1N=CC1=O)NN",
   "barrier": 56.8,
   "reaction_energy": 22.7,
   "error": 0.8,
   "type": "addition"
  }
 ]
}

{
 "reactant": "C=C([O-])OC(F)(F)F",
 "reactions_kcal_mol": [
  {
   "product": "C=C=O.[O-]C(F)(F)F",
   "barrier": 0.4,
   "reaction_energy": -5.6,
   "error": 0.6,
   "type": "dissociation"
  },
  {
   "product": "[CH-]=C(O)OC(F)(F)F",
   "barrier": 75.4,
   "reaction_energy": 53.2,
   "error": 0.6,
   "type": "[1,3] hydrogen shift"
  }
 ]
}

{
 "reactant": "C=C(N)COP.CN(O)CN=O",
 "reactions_kcal_mol": [
  {
   "product": "CN(CN=O)OC(C)(N)COP",
   "barrier": 39.6,
   "reaction_energy": -17.7,
   "error": 0.8,
   "type": "addition"
  }
 ]
}

{
 "reactant": "CC(=O)B1CC1",
 "reactions_kcal_mol": [
  {
   "product": "C=CBC(C)=O",
   "barrier": 39.0,
   "reaction_energy": -11.4,
   "error": 0.4
  },
  {
   "product": "C=C/B=C(\\C)O",
   "barrier": 51.8,
   "reaction_energy": 20.6,
   "error": 0.4
  },
  {
   "product": "C=C(O)B1CC1",
   "barrier": 62.5,
   "reaction_energy": 3.5,
   "error": 0.5,
   "type": "[1,3] hydrogen shift"
  },
  {
   "product": "CC1=BCCO1",
   "barrier": 66.1,
   "reaction_energy": 36.9,
   "error": 2.0,
   "type": "[1,3] shift of a group"
  }
 ]
}

{
 "reactant": "C=NOC(C)(O)P",
 "reactions_kcal_mol": [
  {
   "product": "C=NP.CC(=O)O",
   "barrier": 46.8,
   "reaction_energy": -35.4,
   "error": 2.1,
   "type": "loss of acetic acid"
  },
  {
   "product": "CC(=O)P.CN=O",
   "barrier": 51.2,
   "reaction_energy": 22.6,
   "error": 0.6
  },
  {
   "product": "C=NO.CC(O)=P",
   "barrier": 52.2,
   "reaction_energy": 14.0,
   "error": 0.5
  },
  {
   "product": "CC(O)=P.CN=O",
   "barrier": 52.4,
   "reaction_energy": 26.9,
   "error": 0.6
  },
  {
   "product": "C=NOC(C)=P.O",
   "barrier": 54.7,
   "reaction_energy": 13.6,
   "error": 0.5,
   "type": "loss of water"
  }
 ]
}

{
 "reactant": "C=C(O)C1(NO)OC=C[SiH2]1",
 "reactions_kcal_mol": [
  {
   "product": "C=C(O)C(=N)O/C=C\\[SiH2]O",
   "barrier": 25.7,
   "reaction_energy": -66.0,
   "error": 0.7
  },
  {
   "product": "C=C(O)/C(=N/O)[SiH2]CC=O",
   "barrier": 63.7,
   "reaction_energy": -15.9,
   "error": 0.8
  },
  {
   "product": "C=C(O)C(NO)/[SiH]=C\\C=O",
   "barrier": 66.7,
   "reaction_energy": 15.8,
   "error": 0.7
  },
  {
   "product": "O=C1C[C@@H]2CO[C@@]1(NO)[SiH2]2",
   "barrier": 67.0,
   "reaction_energy": -7.7,
   "error": 0.7
  }
 ]
}

{
 "reactant": "FC1=CCS[C@@H]1[C@@H]1CCOC1",
 "reactions_kcal_mol": [
  {
   "product": "C=C[C@@H](F)C(=S)[C@@H]1CCOC1",
   "barrier": 65.7,
   "reaction_energy": 18.6,
   "error": 0.8
  },
  {
   "product": "FC(=C/CS)/C=C1\\CCOC1",
   "barrier": 68.5,
   "reaction_energy": 14.6,
   "error": 2.1
  },
  {
   "product": "C1CCOC1.Fc1ccsc1",
   "barrier": 78.8,
   "reaction_energy": 7.1,
   "error": 0.8
  },
  {
   "product": "C1=CCSC=1C1CCOC1.F",
   "barrier": 108.5,
   "reaction_energy": 60.0,
   "error": 0.8,
   "type": "loss of hydrogen fluoride"
  }
 ]
}

{
 "reactant": "CC[C@@H](C)[C@H](F)[C@@H](C)CCN",
 "reactions_kcal_mol": [
  {
   "product": "CC/C(C)=C\\C(C)CCN.F",
   "barrier": 64.4,
   "reaction_energy": 11.2,
   "error": 0.8,
   "type": "loss of hydrogen fluoride"
  },
  {
   "product": "C=C.CC[C@H](F)[C@@H](C)CCN",
   "barrier": 114.0,
   "reaction_energy": 25.6,
   "error": 0.8,
   "type": "loss of ethylene"
  }
 ]
}

{
 "reactant": "C#CC#CCN.C#CCSN",
 "reactions_kcal_mol": [
  {
   "product": "C#CC(=C=CN)/C=C/CSN",
   "barrier": 36.5,
   "reaction_energy": -41.5,
   "error": 0.8,
   "type": "addition"
  },
  {
   "product": "NCC1=C=C=CC(CSN)=C1",
   "barrier": 37.7,
   "reaction_energy": -54.6,
   "error": 0.8,
   "type": "[4+2] cycloaddition"
  }
 ]
}

{
 "reactant": "CC/C=C(\\[SiH3])C(C)C=N",
 "reactions_kcal_mol": [
  {
   "product": "CC/C=C1\\[SiH2]NCC1C",
   "barrier": 56.6,
   "reaction_energy": -31.3,
   "error": 0.6
  },
  {
   "product": "CCC([SiH3])/C=C(/C)C=N",
   "barrier": 67.8,
   "reaction_energy": -3.1,
   "error": 0.6
  },
  {
   "product": "C.C=CC(=[SiH2])C(C)C=N",
   "barrier": 82.8,
   "reaction_energy": 35.8,
   "error": 2.1,
   "type": "loss of methane"
  }
 ]
}

{
 "reactant": "NC(=O)C(O)/N=C/[SiH3]",
 "reactions_kcal_mol": [
  {
   "product": "N=C[SiH3].NC(=O)C=O",
   "barrier": 42.5,
   "reaction_energy": 21.8,
   "error": 0.6
  },
  {
   "product": "N=C(O)C(O)/N=C/[SiH3]",
   "barrier": 51.5,
   "reaction_energy": 18.2,
   "error": 0.6,
   "type": "[1,3] hydrogen shift"
  },
  {
   "product": "NC(=O)C(O)NC=[SiH2]",
   "barrier": 56.9,
   "reaction_energy": 20.6,
   "error": 0.6,
   "type": "[1,3] hydrogen shift"
  },
  {
   "product": "N=C=O.O/C=N\\C[SiH3]",
   "barrier": 64.8,
   "reaction_energy": 12.8,
   "error": 0.6,
   "type": "loss of isocyanic acid"
  },
  {
   "product": "N[C@@H]1O[C@H]([SiH3])N=C1O",
   "barrier": 69.0,
   "reaction_energy": 8.2,
   "error": 0.6
  }
 ]
}

{
 "reactant": "C=C1[C@@H](Cl)[C@H]1Cl.SN=C1CCC1",
 "reactions_kcal_mol": [
  {
   "product": "S=NC1(C[C@@H]2[C@H](Cl)[C@@H]2Cl)CCC1",
   "barrier": 25.2,
   "reaction_energy": -20.4,
   "error": 2.2,
   "type": "addition"
  },
  {
   "product": "SN1C(Cl)/C(=C/Cl)CC12CCC2",
   "barrier": 33.0,
   "reaction_energy": -60.1,
   "error": 2.2
  },
  {
   "product": "C[C@]1(N(S)C2=CCC2)[C@H](Cl)[C@@H]1Cl",
   "barrier": 36.0,
   "reaction_energy": -27.0,
   "error": 0.8,
   "type": "addition"
  }
 ]
}